Calculated reactions (gas phase, electronic energies; ±2 kJ/mol)

reactant: C=C(N)[CH:1]1C=C[O:2]1
product: C=C(N)/[CH:1]=C/C=[O:2]
bonds: broken C1-O2
barrier: 85 kJ/mol

reactant: C=C(N)[CH:1]1C=C[O:2]1
product: C=C(N)/[CH:1]=C\C=[O:2]
bonds: broken C1-O2
barrier: 110 kJ/mol

reactant: C=[C:1]([NH2:2])[CH:3]1C=[CH:4]O1
product: C1=[CH:3]O[CH2:4]1.C=[C:1]=[NH:2]
bonds: broken C1-C3, N2-H5; formed C4-H5
barrier: 287 kJ/mol

reactant: C=C(N)[CH:1]1[CH:2]=[CH:3][O:4]1
product: C=C(N)[CH:1]=[O:4].[CH:2]#[CH:3]
bonds: broken C1-C2, C3-O4
barrier: 316 kJ/mol